Calculated reaction energies (electronic energies, gas phase; reactants and products apart; closed-shell steps only)

CS.N#CC/C=C/[N+](=O)[O-]

| product | reaction energy (kcal/mol) |
|---|---|
| CSON(O)/C=C/CC#N | 7.8 ± 0.7 |
| C[SH]=O.N#CC/C=C/N=O | 14.9 ± 0.7 |


CC1=COC(O)=N1.S=C1NNO1

| product | reaction energy (kcal/mol) |
|---|---|
| CC1(N2NOC2=S)COC(O)=N1 | -15.2 ± 0.8 |


CS/C=C/[N+](=O)[O-]

| product | reaction energy (kcal/mol) |
|---|---|
| C[S+]=C=CN([O-])O | 37.7 ± 0.5 |
| CSC1C=[N+]([O-])O1 | 20.7 ± 0.5 |
| C#CSC.O=NO | 31.7 ± 0.5 |
| CS/C=C/ON=O | 2.2 ± 0.5 |
| CSC=C=[N+]([O-])O | 40.4 ± 0.5 |


BO.CS(=O)/C=C/[N+](=O)[O-]

| product | reaction energy (kcal/mol) |
|---|---|
| C[S+]([CH-]C[N+](=O)[O-])OBO | -42.6 ± 0.7 |
| BOC([CH-][S+](C)O)[N+](=O)[O-] | 7.8 ± 0.7 |
| BO/C=C/S(C)=O.O=NO | 1.2 ± 0.7 |


N[C@@H]1NC[C@@H]1C=S

| product | reaction energy (kcal/mol) |
|---|---|
| N/C=[NH+]\C/C=C/[S-] | 2.7 ± 0.5 |
| N=CNC/C=C\S | -14.6 ± 0.5 |
| N=CC(C=S)CN | -8.0 ± 0.5 |


CN(C)C(C)(P)SC(C)(C)N

| product | reaction energy (kcal/mol) |
|---|---|
| CC(=P)N(C)C.CC(C)(N)S | 7.1 ± 0.8 |
| CC(PSC(C)(C)N)N(C)C | -18.3 ± 0.8 |
| CC(=P)SC(C)(C)N.CNC | 13.3 ± 0.8 |
| C=C(C)N.CN(C)C(C)(P)S | 18.0 ± 0.8 |
| C=C(C)SC(C)(P)N(C)C.N | 17.0 ± 0.8 |
| CN(C)C(C)(P)C(C)(C)SN | 12.3 ± 0.8 |


C#[N+][O-].C=C[N+](=O)[O-]

| product | reaction energy (kcal/mol) |
|---|---|
| C=CN([O-])OC=[N+]=O | 20.0 ± 2.1 |


CO.O=[N+]([O-])/C=C/[SiH3]

| product | reaction energy (kcal/mol) |
|---|---|
| COC([SiH3])C[N+](=O)[O-] | -12.8 ± 0.6 |


C#N.O=[N+]([O-])/C=C/C1CCC1

| product | reaction energy (kcal/mol) |
|---|---|
| O=NO/C=N\C=C\C1CCC1 | -10.3 ± 0.8 |
| C#[N+][O-].O=N/C=C/C1CCC1 | 42.2 ± 0.8 |


CNO[C@@]1(Cl)CC[C@@H](O)O1

| product | reaction energy (kcal/mol) |
|---|---|
| CNCl.O=C1CCC(O)O1 | -12.0 ± 0.7 |
| CNOC(O)(Cl)CCC=O | 3.7 ± 0.7 |
| C=N.O[C@@H]1CC[C@@](O)(Cl)O1 | -17.9 ± 0.7 |
| CNO/C(Cl)=C/CC(O)O | 19.9 ± 0.7 |


C=C=NCF.Clc1nnn[nH]1

| product | reaction energy (kcal/mol) |
|---|---|
| C=C(NCF)n1nnnc1Cl | -28.9 ± 0.8 |
| C#CN(CF)C1(Cl)NN=NN1 | 13.6 ± 0.8 |
| FC/N=C1\CN2N=NC1(Cl)N2 | 8.9 ± 0.8 |
| FC/N=C1/CN2N=NC1(Cl)N2 | 13.8 ± 0.8 |


C=NNC(=O)C(=N)Cl

| product | reaction energy (kcal/mol) |
|---|---|
| C#N.N=C(O)C(=N)Cl | -3.8 ± 0.6 |
| C=N/N=C(/O)C(=N)Cl | 13.0 ± 0.6 |
| C=[NH+]/N=C(\[O-])C(=N)Cl | 11.6 ± 0.6 |